Lowest calculated barriers found (gas phase, electronic energies; reactants and products apart; closed-shell steps only)

reaction, barrier, reaction energy (kcal/mol)
C/C=C/C=C(/C)CCl >> CC/C=C\C(C)=C\Cl  40.1 ± 0.6  4.2 ± 0.6
C/C=C/C=C(/C)CCl >> C=C(C)/C=C\C(C)Cl  50.1 ± 0.7  2.4 ± 0.6
C/C=C/C=C(/C)CCl >> CC1=CC=C(C)C1.Cl  52.1 ± 0.8  -1.3 ± 0.6
C/C=C/C=C(/C)CCl >> C=C(C)C=C=CC.Cl  54.1 ± 0.6  29.2 ± 0.6
C=CC.[CH2-][S+](C)C >> CC1CC1.CSC  27.9 ± 0.5  -46.6 ± 0.5
C=CC.[CH2-][S+](C)C >> [CH2-][S+](C)CC(C)C  33.0 ± 0.6  -23.3 ± 0.5
C=CC.[CH2-][S+](C)C >> [CH2-]C(C)C[S+](C)C  33.2 ± 0.6  24.2 ± 0.5
C=CC.[CH2-][S+](C)C >> [CH2-][S+](C)CCCC  36.1 ± 0.5  -23.1 ± 0.5
CC1=NCC(C)/C1=C/CO >> C=C1C(C)=NCC1C.C=O  71.2 ± 2.2  16.8 ± 0.7
CC1=NCC(C)/C1=C/CO >> C[C-]1[NH+]=CC(C)/C1=C/CO  71.8 ± 0.7  32.5 ± 0.7
C=C(O)/C(C=N)=C(/C)S >> CC(=S)/C(C=N)=C(\C)O  23.1 ± 0.6  -14.4 ± 0.6
C=C(O)/C(C=N)=C(/C)S >> C/C(S)=C1/C(=O)CC1N  35.4 ± 0.6  -5.6 ± 0.7
C=C(O)/C(C=N)=C(/C)S >> C=C=C(C=N)C(C)=S.O  43.8 ± 0.6  26.8 ± 0.6
C=C(O)/C(C=N)=C(/C)S >> C=C(O)/C(=C/N)C(C)=S  60.2 ± 0.6  -8.3 ± 0.6
C=C(O)/C(C=N)=C(/C)S >> C[C@@H](S)[C@@]1(C=N)CC1=O  63.7 ± 0.7  17.6 ± 0.6
CC/C(C#N)=C(/C)SO >> CCC(O)(C#N)C(C)=S  61.0 ± 0.7  -7.5 ± 0.6
CC/C(C#N)=C(/C)SO >> CC[C@@H](C#N)[C@]1(C)OS1  72.9 ± 0.7  11.2 ± 0.6
CC/C(C#N)=C(/C)SO >> C/C=C(\C#N)C(C)=S.O  77.7 ± 2.1  -0.1 ± 0.6
CC/C(C#N)=C(/C)SO >> CC(SO)C1(C#N)CC1  82.0 ± 2.1  9.8 ± 0.6
C=CCOC(O)(CN)OC >> C=CCO.COC(=O)CN  38.8 ± 0.7  -1.2 ± 0.7
C=CCOC(O)(CN)OC >> C=CCOC(=O)CN.CO  44.1 ± 0.7  0.0 ± 0.7
C=CCOC(O)(CN)OC >> C/C=C\OC(O)(CN)OC  69.7 ± 2.1  -6.9 ± 0.7
C=CCOC(O)(CN)OC >> C=CCOC(=O)OC.CN  81.7 ± 0.7  -3.9 ± 0.7